Calculated reaction energies (gas phase, electronic energies; reactants and products apart; closed-shell steps only; machine-learned potential)

product, reaction energy (kcal/mol)

B[C@@H]1CC[C@H](C)[C@]1(N)C#N
C[C@H]1CC[C@H]2BN=C[C@]21N	-18.6 ± 0.7
C[C@H]1CC[C@H]2BC(=N)[C@]21N	17.7 ± 0.7

---

C=P(C)(C)C.SC1CO1
CP(C)(C)(C)C1(S)CO1	-3.5 ± 0.6
CP1(C)(C)CC(S)CO1	-59.4 ± 0.6
CP1(C)(C)CCC(S)O1	-61.0 ± 0.6

---

C/N=C(/C)ON.CC(=N)C(Cl)Cl
C=N[C@@](C)(ON)[C@](C)(N)C(Cl)Cl	-6.8 ± 0.8
CNC(C)(/N=C(/C)C(Cl)Cl)ON	-7.8 ± 0.8
C/N=C(C)\N=C(/C)C(Cl)Cl.NO	2.2 ± 0.8
C=C(ON)N(C)NC(C)C(Cl)Cl	18.1 ± 0.8

---

CNCC(=O)N(C)C
CN/C=C(/O)N(C)C	25.7 ± 0.6
C/N=C(\CNC)OC	19.3 ± 0.6
CN(C)C1(O)CNC1	28.3 ± 0.6
C=NC.CNCC=O	38.3 ± 0.6

---

C=C(C)[C@@H]1O[C@H]1C(C)(C)C
CC(C)=CC(=O)C(C)(C)C	-25.2 ± 0.4
C=C(C)C(C=O)C(C)(C)C	-14.6 ± 0.4
C=C(C)CC(=O)C(C)(C)C	-22.2 ± 0.4
C=C(C)C(=O)CC(C)(C)C	-23.8 ± 0.4

---

CSCC1=N[C@@H](C)C[C@@H](C)O1
C=C1N[C@@H](C)C[C@@H](C)O1.C=S	39.8 ± 0.8
C/C=N/C(=O)CSC.C=CC	31.9 ± 0.8
C/C=C/C(C)NC(=O)CSC	-0.1 ± 0.8
C/C=C/C(C)/N=C(\O)CSC	16.8 ± 0.8